Computed reactions, easiest found (gas phase, no zero-point energy; relative to separate molecules; closed-shell steps only)

Reactions of CCC(S)OC.S=C=NCBr

| product | barrier (eV) | reaction energy (eV) |
|---|---|---|
| COC(S)CC/C(S)=N\CBr | 3.38 ± 0.04 | -0.21 ± 0.03 |
| COC(S)CCS/C=N/CBr | 3.40 ± 0.09 | -0.24 ± 0.03 |

* * *

Reactions of B/C=C(\C)C=C.FS[C@]12C[C@H]1C2

| product | barrier (eV) | reaction energy (eV) |
|---|---|---|
| C/C=C(\C)CB[C@]12C[C@@]1(SF)C2 | 2.85 ± 0.04 | -1.59 ± 0.04 |

* * *

Reactions of CN1C=NOC1.CP(F)C(N)S

| product | barrier (eV) | reaction energy (eV) |
|---|---|---|
| CNCO/N=C\NC(S)P(C)F | 2.14 ± 0.04 | -0.39 ± 0.04 |